Computed reactions and barriers (gas phase, electronic energies; reactants and products apart; machine-learned potential, ±2 kJ/mol)

COC[C:1](=O)[F:2].C[OH:3] → COC[C:1](=O)[O:3]C.[FH:2] (exchange): broken C1–F2, O3–H4; formed C1–O3, F2–H4; activation energy 138 kJ/mol; energy change -43 kJ/mol

COC[C:1](F)=[O:2].C[OH:3] → COC[C:1](F)([OH:2])[O:3]C (addition): broken O3–H4; formed C1–O3, O2–H4; activation energy 148 kJ/mol; energy change -46 kJ/mol